Calculated reactions, lowest barriers found (gas phase, no zero-point energy; relative to separate molecules; products apart, ions in contact; closed-shell steps only; ±0.5 kcal/mol)

{"reactant": "C/N=C\\[Si](C)(C)C.F", "reactions_kcal_mol": [{"product": "C=NC.C[Si](C)(C)F", "reaction_energy": -40, "barrier": 36}, {"product": "F.[CH]/N=C\\[Si](C)(C)C.[H][H]", "reaction_energy": 54, "barrier": 75, "type": "loss of hydrogen"}]}

{"reactant": "CP(C)(=O)CCCCN", "reactions_kcal_mol": [{"product": "C=P(C)(O)CCCCN", "reaction_energy": 37, "barrier": 58, "type": "[1,3] hydrogen shift"}, {"product": "CP(C)(O)=CCCCN", "reaction_energy": 38, "barrier": 60, "type": "[1,3] hydrogen shift"}, {"product": "C=CCN.C=P(C)(C)O", "reaction_energy": 60, "barrier": 82}, {"product": "C.C/[P+]([O-])=C/CCCN", "reaction_energy": 42, "barrier": 97, "type": "loss of methane"}, {"product": "C=N.CCCP(C)(C)=O", "reaction_energy": 22, "barrier": 106}]}

{"reactant": "CC(=O)C1CC[C+](C)C1", "reactions_kcal_mol": [{"product": "CC(=[OH+])C1C=C(C)CC1", "reaction_energy": -14, "barrier": 2, "type": "[1,4] hydrogen shift"}, {"product": "CC1=[O+]C[C@]2(C)CC[C@H]12", "reaction_energy": -5, "barrier": 32}, {"product": "CC#[O+].CC1CC=CC1", "reaction_energy": 12, "barrier": 36}, {"product": "C=C(C)C[CH+]CC(C)=O", "reaction_energy": 25, "barrier": 41}, {"product": "C/C(O)=C1\\CC[C+](C)C1", "reaction_energy": 8, "barrier": 69, "type": "[1,3] hydrogen shift"}]}

{"reactant": "COCNC(=O)F", "reactions_kcal_mol": [{"product": "COCN=C=O.F", "reaction_energy": 19, "barrier": 48, "type": "loss of hydrogen fluoride"}, {"product": "C=NC(=O)F.CO", "reaction_energy": 31, "barrier": 55, "type": "loss of methanol"}, {"product": "COC/N=C(/O)F", "reaction_energy": 22, "barrier": 57, "type": "[1,3] hydrogen shift"}, {"product": "COCOC(=N)F", "reaction_energy": 22, "barrier": 64, "type": "[1,3] shift of a group"}, {"product": "F.O=C1COCN1", "reaction_energy": 10, "barrier": 82, "type": "loss of hydrogen fluoride"}, {"product": "OC1(F)COCN1", "reaction_energy": 11, "barrier": 89}]}

{"reactant": "C=NCSC", "reactions_kcal_mol": [{"product": "C=NC.C=S", "reaction_energy": 26, "barrier": 43}, {"product": "C=[N+](C)C[S-]", "reaction_energy": 26, "barrier": 69, "type": "[1,3] shift of a group"}, {"product": "[CH2-]/[NH+]=C/SC", "reaction_energy": 26, "barrier": 71, "type": "[1,2] hydrogen shift"}, {"product": "[CH]NCSC", "reaction_energy": 34, "barrier": 81, "type": "[1,2] hydrogen shift"}]}

{"reactant": "NC1(CC(Cl)=C=O)CN1", "reactions_kcal_mol": [{"product": "N[C@]12CNC(=O)[C@@]1(Cl)C2", "reaction_energy": -42, "barrier": 26}, {"product": "OC1=C(Cl)CC2(CN2)N1", "reaction_energy": -12, "barrier": 36}, {"product": "N=C(CN)CC(Cl)=C=O", "reaction_energy": -15, "barrier": 57}, {"product": "N[C@]12C[C@H](Cl)C(=O)N1C2", "reaction_energy": -29, "barrier": 64}]}

{"reactant": "C[C@H]1N[C@]1(O)F", "reactions_kcal_mol": [{"product": "CC(N)C(=O)F", "reaction_energy": -29, "barrier": 41}, {"product": "CC/N=C(/O)F", "reaction_energy": -19, "barrier": 63}]}

{"reactant": "C/N=C\\S(C)(=O)=O.C=COC", "reactions_kcal_mol": [{"product": "C=S(=O)(/C=N\\C)OC(C)OC", "reaction_energy": 26, "barrier": 48, "type": "addition"}]}

{"reactant": "C#CC(O)(CO)OC", "reactions_kcal_mol": [{"product": "C#CC(=O)CO.CO", "reaction_energy": 10, "barrier": 44, "type": "loss of methanol"}, {"product": "C=C=C(O)CO.C=O", "reaction_energy": 14, "barrier": 45, "type": "loss of formaldehyde"}, {"product": "COC=C=C(O)CO", "reaction_energy": -1, "barrier": 61, "type": "[1,3] shift of a group"}, {"product": "COC(=C=CO)CO", "reaction_energy": -1, "barrier": 63, "type": "[1,3] shift of a group"}, {"product": "C#C.COC(=O)CO", "reaction_energy": -4, "barrier": 65, "type": "loss of acetylene"}]}

{"reactant": "C/N=C\\C(C)C", "reactions_kcal_mol": [{"product": "C=NC=C(C)C.[H][H]", "reaction_energy": 29, "barrier": 68, "type": "loss of hydrogen"}, {"product": "C.C=N/C=C/C", "reaction_energy": 17, "barrier": 78, "type": "loss of methane"}]}

{"reactant": "C/N=C\\C(F)(F)F.c1cc[nH]c1", "reactions_kcal_mol": [{"product": "CN[C@H]([C@H]1C=CN=C1)C(F)(F)F", "reaction_energy": -7, "barrier": 30, "type": "addition"}, {"product": "C=N[C@H]([C@@H]1CC=CN1)C(F)(F)F", "reaction_energy": -4, "barrier": 42, "type": "addition"}, {"product": "C=N[C@H]([C@@H]1C=CNC1)C(F)(F)F", "reaction_energy": -4, "barrier": 42, "type": "addition"}, {"product": "C/N=C(/C1C=CCN1)C(F)(F)F", "reaction_energy": 1, "barrier": 55, "type": "addition"}]}

{"reactant": "C[C@@]1(S)[Si@@H]2CC=C[C@@]21C", "reactions_kcal_mol": [{"product": "CC1=CC=C[SiH2]C1(C)S", "reaction_energy": -18, "barrier": 44}, {"product": "CC1=CCC=[SiH]C1(C)S", "reaction_energy": 6, "barrier": 57}, {"product": "C/C(S)=C1/C=CC[SiH2]C1", "reaction_energy": -20, "barrier": 64}]}